Lowest calculated barriers found (electronic energies, gas phase; relative to the pair in contact; products in contact; machine-learned potential, ±0.5 kcal/mol)

Reactant: C=[O+]C.N#CC(F)F
Product: COC[N+]#CC(F)F
Barrier: 1.9 kcal/mol
Reaction energy: 0.9 kcal/mol

Reactant: C=[O+]C.N#CC(F)F
Product: C[OH+]CN=C=C(F)F
Barrier: 46.6 kcal/mol
Reaction energy: 34.8 kcal/mol

Reactant: C=[O+]C.N#CC(F)F
Product: C=O.C[N+]#CC(F)F
Barrier: 53.5 kcal/mol
Reaction energy: -3.9 kcal/mol

Reactant: N#Cc1ccccc1.[OH-]
Product: N#Cc1cc[c-]cc1.O
Barrier: 3.2 kcal/mol
Reaction energy: 0.7 kcal/mol

Reactant: N#Cc1ccccc1.[OH-]
Product: N#Cc1[c-]cccc1.O
Barrier: 3.5 kcal/mol
Reaction energy: -1.0 kcal/mol

Reactant: N#Cc1ccccc1.[OH-]
Product: N#Cc1c[c-]ccc1.O
Barrier: 3.5 kcal/mol
Reaction energy: 1.0 kcal/mol

Reactant: C=CCC#N.[Cl-]
Product: C/C=C\C#N.[Cl-]
Barrier: 32.9 kcal/mol
Reaction energy: -2.3 kcal/mol

Reactant: C=CCC#N.[Cl-]
Product: C=CCCl.[C-]#N
Barrier: 51.5 kcal/mol
Reaction energy: 37.9 kcal/mol

Reactant: C=CCC#N.[Cl-]
Product: C=CCl.[CH2-]C#N
Barrier: 69.9 kcal/mol
Reaction energy: 55.5 kcal/mol

Reactant: C=CCC#N.[Cl-]
Product: C=C=C.Cl.[C-]#N
Barrier: 74.6 kcal/mol
Reaction energy: 65.7 kcal/mol

Reactant: C=CCC#N.[Cl-]
Product: C=C=CC#N.[Cl-].[H][H]
Barrier: 77.1 kcal/mol
Reaction energy: 47.0 kcal/mol

Reactant: C=CCC#N.[Cl-]
Product: C#N.C=C=C.[Cl-]
Barrier: 87.8 kcal/mol
Reaction energy: 30.8 kcal/mol